Easiest reactions found, calculated (gas phase, no zero-point energy; products apart, ions in contact; closed-shell steps only; from a machine-learned potential)

CC(=O)OO[N+](=O)[O-]

| product | barrier (kcal/mol) | reaction energy (kcal/mol) |
|---|---|---|
| CC(=O)O[N+](=O)O[O-] | 48.7 ± 0.6 | 48.1 ± 0.6 |
| C=C=O.O=[N+]([O-])OO | 61.3 ± 0.6 | 36.7 ± 0.6 |

O=C(Cc1ccc([N+](=O)[O-])cc1)OO[N+](=O)[O-]

| product | barrier (kcal/mol) | reaction energy (kcal/mol) |
|---|---|---|
| O=NOc1ccc(CC(=O)OO[N+](=O)[O-])cc1 | 64.7 ± 1.2 | 1.1 ± 1.2 |

NCC(=O)OO[N+](=O)[O-]

| product | barrier (kcal/mol) | reaction energy (kcal/mol) |
|---|---|---|
| C=[NH2+].O=C=O.O=[N+]([O-])[O-] | 24.2 ± 0.6 | 11.2 ± 2.2 |

O=C(Cc1ccncc1)OO[N+](=O)[O-]

| product | barrier (kcal/mol) | reaction energy (kcal/mol) |
|---|---|---|
| O=C=Cc1ccncc1.O=[N+]([O-])OO | 71.7 ± 1.0 | 31.9 ± 1.0 |